Computed reactions, easiest found (gas phase, no zero-point energy; products apart; closed-shell steps only; ±0.7 kcal/mol)

CNC(CC#N)C(=O)CN
1. CN1C(=N)CC1C(=O)CN; activation energy 88.6 kcal/mol, energy change +10.1 kcal/mol
2. C=N.CNC(C=O)CC#N; activation energy 94.0 kcal/mol, energy change +27.5 kcal/mol